Retro-[4+2] cycloaddition: 6 computed examples (gas phase, no zero-point energy; products apart; closed-shell steps only; ±0.03 eV)

barrier, reaction energy in eV
- FC1=NC(F)(Br)PCC1 → C=C(F)/N=C(\F)Br.C=P: 2.58, 2.21
- S/C=C/NC1=C=NCCO1 → C=C.N#CC(=O)N/C=C/S: 0.89, -1.80
- CCCC1=CO[C@H]2N=C2[C@@H]1C → C/C=C(\C=O)CCC.C1=CN=1: 2.70, 2.45
- C=C1NCOCS1 → C=O.C=[NH+]C(=C)[S-]: 1.72, 1.87
- CCC1=C=NCOC1 → C=C(C#N)CC.C=O: 0.63, -1.31
- CC1=NCNCC1(C)N → C=N.C=N/C(C)=C(/C)N: 2.67, 1.48